COCC1=CC1 with 4 partners: lowest calculated barriers found (gas phase, no zero-point energy; relative to separate molecules; machine-learned potential, ±0.02 eV)

barrier and reaction energy in eV
1-methoxybutadiene → COC[C@]12CC=C[C@H](OC)[C@H]1C2   0.64   -2.88
vinyl alcohol → COCC1(CC=O)CC1   0.75   -2.54
2-methoxybutadiene → COC[C@]12CC=C(OC)C[C@H]1C2   0.83   -3.09
hydrogen cyanide → COCC1=CC1C=N   1.26   -0.53